[R]COC(=O)CCN: computed barriers for 5 substituents R (gas phase, no zero-point energy; products apart; closed-shell steps only; lowest routes found; ±0.7 kcal/mol)

R = dihydroxyboryl: NCCC(=O)OCB(O)O → NCC=C=O.OCB(O)O

R,barrier / kcal/mol,reaction energy / kcal/mol
methoxycarbonyl,73.3,+40.2
aminomethyl,78.6,+41.0
carboxymethyl,79.4,+40.2
formyl,80.1,+39.0
dihydroxyboryl,80.6,+42.3